Loss of acetylene, calculated barrier and reaction energy (gas phase, electronic energies; products apart; closed-shell steps only; from a machine-learned potential, ±0.6 kcal/mol)

barrier, reaction energy in kcal/mol
C#C[C@](O)(CC)O[C@@]1(C)CO1 | C#C.CCC(=O)OC1(C)CO1 | 61.3 | -0.3
C#CN(C=C)/C(=C\Cl)OC | C#C.C=C=N/C(=C\Cl)OC | 62.0 | 20.9
C#CC(O)(CN)ON | C#C.NCC(=O)ON | 64.4 | -0.7
C=CC/C=C/C(=C)F | C#C.C=CCC(=C)F | 75.5 | 42.4
C#C[C@H](C)C[C@H](C)C[C@H](C)O | C#C.C=CC[C@H](C)C[C@H](C)O | 110.5 | 29.1